Calculated reactions, lowest barriers found (gas phase, no zero-point energy; ±0.5 kcal/mol)

Start: CO/C(S)=C(/C)Br

| product | barrier (kcal/mol) | reaction energy (kcal/mol) | kind |
|---|---|---|---|
| C[OH+]/C([S-])=C(/C)Br | 36.9 | 32.7 | [1,3] hydrogen shift |
| COC(=S)C(C)Br | 45.5 | -16.9 | [1,3] hydrogen shift |